Partners for CCF: lowest calculated barriers found (gas phase, no zero-point energy; reactants and products apart; closed-shell steps only; from a machine-learned potential)

methylborane: CBC(C)F.[H][H], barrier 24.1 ± 0.4 kcal/mol, ΔE 3.7 ± 0.3 kcal/mol
hydrogen bromide: CCBr.F, barrier 45.4 ± 0.3 kcal/mol, ΔE -7.9 ± 0.3 kcal/mol
hydrogen chloride: CCCl.F, barrier 51.6 ± 0.3 kcal/mol, ΔE -5.7 ± 0.3 kcal/mol
methylenetrimethylphosphorane: CCCP(C)(C)(C)F, barrier 51.9 ± 0.6 kcal/mol, ΔE -45.9 ± 0.6 kcal/mol
formic acid: CCOC(O)F, barrier 69.6 ± 0.4 kcal/mol, ΔE -2.9 ± 0.4 kcal/mol
methyl vinyl ether: COC(C)CCF, barrier 69.9 ± 2.1 kcal/mol, ΔE -22.0 ± 0.5 kcal/mol